Calculated relative energies of isomers, kcal/mol (electronic energies, gas phase; best shapes found; ±0.6 kcal/mol)

N/C=N/OC=O < N=CNOC=O < N[C@H]1O[C@@H]2ON21
0.0, 7.2, 40.4

CN1CCC(Br)C1(C)C < C=NCCCC(C)(C)Br < CN1CCC1C(C)(C)Br < C[NH+]1C[CH-]C1C(C)(C)Br
0.0, 7.6, 16.0, 79.0

COCN(N)C(Cl)C=O < COCN(N)/C(Cl)=C\O < CO[CH-]N([NH3+])C(Cl)C=O
0.0, 9.5, 76.0

CNC(=C(C)C)/C(=N/N)SC < CN[C@]1(/C(=N/N)SC)C[C@@H]1C < C=C(C)/C(NC)=C(\NN)SC
0.0, 12.2, 13.3

C=C(CC)C(=S)C(C)=O < CC/C=C\C(=S)C(C)=O < CC=C=C/C(S)=C(/C)O < CCC1=CC1(S)C(C)=O < CCC1=C[C@]12S[C@]2(C)O
0.0, 1.4, 20.5, 27.8, 43.6

CSCN1CC=C(N)OC1 < CSCN1C=CC(N)OC1 < CSCN(CO)CC#CN < CSC[NH+](CO)CC#C[NH-]
0.0, 0.1, 32.9, 65.6